Lowest calculated barriers found (gas phase, electronic energies; reactants and products apart)

Start: CCC1=N[C@@](N)(Cl)[C@@H](Cl)C1
* CCC1=NC(=N)C(Cl)C1.Cl, barrier 23.2 ± 0.7 kcal/mol; ΔE = 12.3 ± 0.7 kcal/mol
* CCC1=CC(Cl)C(N)=N1.Cl, barrier 23.6 ± 0.7 kcal/mol; ΔE = 12.3 ± 0.7 kcal/mol
* C/C=C1/CC(Cl)C(N)=N1.Cl, barrier 25.8 ± 0.7 kcal/mol; ΔE = 9.0 ± 0.7 kcal/mol
* CCC(=N)CC(Cl)C(=N)Cl, barrier 63.8 ± 0.8 kcal/mol; ΔE = 16.1 ± 0.7 kcal/mol
* CCC1=NC(N)(Cl)C=C1.Cl, barrier 64.0 ± 0.7 kcal/mol; ΔE = 20.7 ± 0.7 kcal/mol
* CCC1=NC(N)=C(Cl)C1.Cl, barrier 67.2 ± 0.7 kcal/mol; ΔE = 14.6 ± 0.7 kcal/mol
* C/C=C1/C[C@H](Cl)[C@](N)(Cl)N1, barrier 77.0 ± 0.7 kcal/mol; ΔE = 5.4 ± 0.7 kcal/mol
Start: C=C(CF)C(C)CCN
* C[C@@H]1CCN[C@@]1(C)CF, barrier 54.0 ± 0.6 kcal/mol; ΔE = -15.8 ± 0.6 kcal/mol
* C/C=C(\C)CF.C=CN, barrier 54.9 ± 0.6 kcal/mol; ΔE = 16.1 ± 0.6 kcal/mol
* C[C@@H]1CCNC[C@@H]1CF, barrier 60.3 ± 0.6 kcal/mol; ΔE = -16.1 ± 0.6 kcal/mol
* C[C@@H]1CCN[C@]1(C)CF, barrier 89.2 ± 0.6 kcal/mol; ΔE = -15.4 ± 0.6 kcal/mol
* C=C(CF)C(C)C.C=N, barrier 105.9 ± 0.6 kcal/mol; ΔE = 20.5 ± 0.6 kcal/mol
* C#CC(C)CCN.CF, barrier 120.2 ± 2.1 kcal/mol; ΔE = 36.6 ± 0.6 kcal/mol
Start: C=[O+][O-].N#Cc1ccc(CC(=O)OP(=O)(O)O)cc1
* O=C(Cc1ccc(C2=NCOO2)cc1)OP(=O)(O)O, barrier -2.1 ± 1.3 kcal/mol; ΔE = -57.0 ± 1.3 kcal/mol
* N#C[C@@]12C=CC(CC(=O)OP(=O)(O)O)=C[C@@H]1OOC2, barrier 8.5 ± 1.4 kcal/mol; ΔE = -28.9 ± 1.3 kcal/mol
* C=O.N#Cc1ccc(COC(=O)OP(=O)(O)O)cc1, barrier 18.5 ± 1.3 kcal/mol; ΔE = -93.3 ± 1.3 kcal/mol
Start: CC#CCO/C=C\C1CO1
* C=C=C(C)[C@@H](C=O)[C@@H]1CO1, barrier 29.8 ± 0.4 kcal/mol; ΔE = -17.7 ± 0.4 kcal/mol
* C=C=C(C)[C@@H](C=O)[C@H]1CO1, barrier 33.1 ± 0.4 kcal/mol; ΔE = -17.4 ± 0.4 kcal/mol
Start: CCO/C=C/C(N)=O
* C=C.NC(=O)CC=O, barrier 51.8 ± 0.6 kcal/mol; ΔE = 13.8 ± 0.6 kcal/mol
* C=COCC.N=C=O, barrier 72.9 ± 0.6 kcal/mol; ΔE = 19.5 ± 0.6 kcal/mol
Start: C=C1CCN1SC
* C=S.CC1=NCC1, barrier 43.2 ± 0.5 kcal/mol; ΔE = 15.9 ± 0.5 kcal/mol